Lowest calculated barriers found (gas phase, electronic energies; reactants and products apart; closed-shell steps only; machine-learned potential)

{"reactant": "C=C/C=C/OC(F)(F)F.Nc1ccccc1", "reactions_kcal_mol": [{"product": "NC1=CC=C[C@H]2[C@H](OC(F)(F)F)C=CC[C@@H]12", "barrier": 35.5, "reaction_energy": -12.6, "error": 1.1, "type": "[4+2] cycloaddition"}]}

{"reactant": "C=C(C)C(=C)C.CO.O", "reactions_kcal_mol": [{"product": "CC/C(C)=C(/C)CO.O", "barrier": 82.7, "reaction_energy": -20.8, "error": 0.4}]}

{"reactant": "C/C=C/S(C)=O.O", "reactions_kcal_mol": [{"product": "CC(O)[CH-][S+](C)O", "barrier": 28.0, "reaction_energy": 13.6, "error": 0.5, "type": "addition"}, {"product": "CC(O)CS(C)=O", "barrier": 44.2, "reaction_energy": -16.3, "error": 0.5, "type": "addition"}, {"product": "CCC(O)S(C)=O", "barrier": 63.1, "reaction_energy": -16.0, "error": 0.5, "type": "addition"}]}